Computed reactions, easiest found (gas phase, no zero-point energy; products apart; closed-shell steps only; from a machine-learned potential, ±0.6 kcal/mol)

{
  "reactant": "CC1(CO)C=C1CF",
  "reactions_kcal_mol": [
    {
      "product": "C=O.CC1=C(CF)C1",
      "barrier": 45.3,
      "reaction_energy": 17.9,
      "type": "loss of formaldehyde"
    },
    {
      "product": "C=O.CC1=CC1CF",
      "barrier": 48.2,
      "reaction_energy": 17.4,
      "type": "loss of formaldehyde"
    },
    {
      "product": "C=C(CF)C1(C)CO1",
      "barrier": 49.9,
      "reaction_energy": -22.5
    },
    {
      "product": "C.OCC1=CC/1=C/F",
      "barrier": 94.1,
      "reaction_energy": 27.4,
      "type": "loss of methane"
    }
  ]
}

* * *

{
  "reactant": "CC[C@]1(C)[C@@H](C#N)O[C@H]1C",
  "reactions_kcal_mol": [
    {
      "product": "C/C=C(\\C)CC.N#CC=O",
      "barrier": 62.0,
      "reaction_energy": 17.0,
      "type": "retro-[2+2] cycloaddition"
    },
    {
      "product": "C=C[C@](C)(CC)[C@H](O)C#N",
      "barrier": 63.0,
      "reaction_energy": -3.9
    }
  ]
}